[1,3] hydrogen shift, calculated (gas phase, no zero-point energy; closed-shell steps only)

barrier, reaction energy in kcal/mol
CC(O)CC(=O)CS(C)=O | CC(O)C/C([O-])=C/[S+](C)O | 41.5 ± 0.7 | 9.8 ± 0.7
NC1C(=S)C2=C1OCCC2 | NC1=C(S)C2=C1OCCC2 | 79.0 ± 0.7 | 41.1 ± 0.7
NC(CF)/N=C/[SiH3] | NC(CF)NC=[SiH2] | 54.8 ± 0.5 | 17.6 ± 0.5
CC(=O)CC(O)C1CC1 | C/C(O)=C/C(O)C1CC1 | 72.6 ± 0.4 | 9.4 ± 0.4
CNC(F)=C=C1OCONS1 | C/N=C(F)/C=C1\OCONS1 | 38.6 ± 0.8 | -26.9 ± 0.8
COC(=O)CC(=O)CC(O)SC | COC(=O)/C=C(\O)CC(O)SC | 63.7 ± 0.8 | -1.9 ± 0.8